Calculated relative energies of isomers, kJ/mol (gas phase, electronic energies; best shapes found)

COC(=O)OC(C)(C)C  0
COC(C)(C)COC=O  84 ± 2
COCC(C)(C)OC=O  85 ± 2
COC1OCC(C)(C)O1  95 ± 2
COC(O)OC=C(C)C  139 ± 2
C=C(C)COC(O)OC  154 ± 2

---

C[BH-](C)OC(=[NH2+])CCC=O  0
C[BH-](C)OC(=[NH2+])CC1CO1  88 ± 3
C[BH-](C)[OH+]/C(N)=C\C1CO1  202 ± 3

---

CC1=NC(C)CN1  0
C=C(C)/N=C(/C)N  38 ± 2
CC(=N)N=C(C)C  38 ± 2
C=C(C)NC(C)=N  45 ± 2
C=C(N)N=C(C)C  66 ± 2

---

C[Si@@H]1O[Si@@](C)(CO)C[C@H]1CO  0
C[Si@@H]1O[Si@@H](CCO)C[C@H]1CO  26 ± 3
C[Si@@H]1OC[Si@@H](CO)C[C@H]1CO  216 ± 3
C[Si](=O)[C@H](CO)C[Si@@H](C)CO  252 ± 3

---

CN[C@@]1(Cl)C=CC[C@@]1(O)C#N  0
C=CCC(Cl)(NC)C(=O)C#N  61 ± 3
CN[C@@]1(Cl)C[C@H]2C[C@]1(C#N)O2  81 ± 3

---

CC[C@@]1(N)CCC[C@@H]1[SiH3]  0
C=C([SiH3])C(N)(CC)CC  60 ± 3
CC[C@@]1(N)CC[C@@]1(C)[SiH3]  76 ± 3

---

CCN1C(=O)C=NC1C  0
C=C/N=C\C(=O)NCC  103 ± 3
C=C=N/C=C(\O)NCC  185 ± 3
C=CN=C=C(O)NCC  268 ± 3

---

CS/C(S)=C\CC(C)=N  0
CSC(=S)[C@@H]1C[C@@]1(C)N  1 ± 3
C=C(N)C/C=C(\S)SC  15 ± 3
CS/C([S-])=C\CC(C)=[NH2+]  92 ± 3
CS/C([S-])=C1\CC1(C)[NH3+]  157 ± 3

---

C/C=N/C1=CCC(C)S1  0
C/C=N/C(=S)/C=C\CC  57 ± 3
C[C@@H]1C[C@H]2C(=N[C@@H]2C)S1  62 ± 3
C=CCCC(=S)/N=C/C  67 ± 3
C=CC/C=C(S)/N=C/C  95 ± 3

---

O=C1CNC(O)C1  0
CC(=O)C/N=C/O  12 ± 2
NCC(=O)CC=O  30 ± 2
OC1=CC(O)NC1  43 ± 2
OC1=CNC(O)C1  50 ± 2
O[C@@]12CN[C@@H](C1)O2  111 ± 2
O[C@@H]1C[C@@]2(O)CN12  165 ± 2